Computed activation energies (gas phase, no zero-point energy; from a machine-learned potential, ±0.6 kcal/mol)

reaction, barrier (kcal/mol)
C=COC(=N)CNN>>CC=O.N#CCNN  39.6
C=COC(=N)CNN>>C=COC(=C)N.N=N  49.4
C=COC(=N)CNN>>C=COC1(N)CNN1  61.4
C=COC(=N)CNN>>C=CO.N#CCNN  63.6
C=COC(=N)CNN>>CC=O.N=C=CNN  64.5